Computed barriers and reaction energies (gas phase, electronic energies; reactants and products apart; ±0.6 kcal/mol)

C[C:1](OCS)=[O:2].C[NH:3]C>>C[C:1](OCS)([OH:2])[N:3](C)C
broken N3-H4; formed C1-N3, O2-H4
barrier 36 kcal/mol, ΔE 3 kcal/mol

CC(=O)OC[SH:1].C[NH:2][CH3:3]>>CC(=O)OC[S:1][CH3:3].C[NH2:2]
broken S1-H4, N2-C3; formed S1-C3, H4-N2
barrier 64 kcal/mol, ΔE -5 kcal/mol

C[NH:3]C.O=[C:1](OCS)[CH3:2]>>C[N:3](C)[C:1](=O)OCS.[CH4:2]
broken C1-C2, N3-H4; formed C1-N3, C2-H4
barrier 71 kcal/mol, ΔE -13 kcal/mol